Calculated start, saddle point and product (electronic energies, gas phase; machine-learned potential, ±0.7 kcal/mol)

CC#[O+].COC(=O)/C=C/Br → C/[O+]=C(/C=C/Br)OC(C)=O (addition)

Start (Å)
C 3.153 -0.250 -0.042
C 1.906 -0.672 -0.269
C 0.742 0.146 0.075
O -0.409 -0.253 -0.091
O 1.032 1.333 0.567
C -0.072 2.172 0.940
Br 4.642 -1.275 -0.461
H 3.374 0.708 0.400
H 1.696 -1.636 -0.707
H -0.646 1.700 1.732
H 0.376 3.091 1.296
H -0.701 2.368 0.076
C -2.569 -1.539 -0.972
C -2.686 -0.496 0.013
O -2.995 0.264 0.770
H -2.072 -1.118 -1.842
H -1.951 -2.327 -0.545
H -3.579 -1.883 -1.195

Saddle point (Å), 1.0 kcal/mol above the start
C 3.135 -0.223 -0.006
C 1.910 -0.697 -0.267
C 0.716 0.067 0.057
O -0.400 -0.414 -0.257
O 0.914 1.210 0.637
C -0.197 2.074 0.957
Br 4.670 -1.168 -0.412
H 3.302 0.737 0.458
H 1.748 -1.657 -0.733
H -0.773 1.639 1.766
H 0.256 3.005 1.272
H -0.808 2.231 0.073
C -2.544 -1.431 -0.970
C -2.240 -0.367 -0.017
O -2.626 0.372 0.752
H -2.134 -1.164 -1.940
H -2.064 -2.343 -0.623
H -3.626 -1.537 -1.001

Product (Å), -5.2 kcal/mol from the start
C 3.100 -0.218 0.368
C 1.945 -0.765 -0.059
C 0.731 -0.011 -0.032
O -0.323 -0.563 -0.571
O 0.733 1.165 0.461
C -0.381 2.098 0.326
Br 4.684 -1.141 0.382
H 3.157 0.798 0.731
H 1.878 -1.777 -0.429
H -0.989 2.023 1.219
H 0.091 3.068 0.245
H -0.948 1.866 -0.570
C -2.618 -1.211 -0.768
C -1.609 -0.641 0.153
O -1.650 -0.307 1.279
H -2.710 -0.576 -1.647
H -2.285 -2.193 -1.098
H -3.566 -1.286 -0.246

Bond lengths, start to saddle to product (Å; atoms in order): O4–C14 2.29, 1.86, 1.48